Calculated reactions, lowest barriers found (gas phase, no zero-point energy; reactants and products apart)

reactant: N/C(=C/O)C(=S)C(=O)S
product: N/C(C=O)=C(/S)C(=O)S
barrier: 40 ± 3 kJ/mol
reaction energy: -17 ± 3 kJ/mol

reactant: N/C(=C/O)C(=S)C(=O)S
product: N/C(=C/O)C1(S)SC1=O
barrier: 149 ± 3 kJ/mol
reaction energy: 78 ± 3 kJ/mol

reactant: N/C(=C/O)C(=S)C(=O)S
product: N/C(C=O)=C(\[S-])C#[O+].S
barrier: 149 ± 3 kJ/mol
reaction energy: 91 ± 3 kJ/mol

reactant: N/C(=C/O)C(=S)C(=O)S
product: N/C(=C/O)C(=S)C(O)=S
barrier: 167 ± 3 kJ/mol
reaction energy: 16 ± 3 kJ/mol

reactant: N/C(=C/O)C(=S)C(=O)S
product: N[C@]1(C=O)C(=S)[C@]1(O)S
barrier: 184 ± 3 kJ/mol
reaction energy: 165 ± 3 kJ/mol

reactant: C=CCPCC.FC12CN1S2
product: C=CC[PH](CC)=NCC(F)=S
barrier: 121 ± 9 kJ/mol
reaction energy: -243 ± 3 kJ/mol

reactant: CC(C)C(=S)C1=CNC1
product: C=C(C=N)C(=S)C(C)C
barrier: 127 ± 3 kJ/mol
reaction energy: -46 ± 3 kJ/mol

reactant: CC(C)C(=S)C1=CNC1
product: CC(C)/C(S)=C1\C=[NH+][CH-]1
barrier: 223 ± 3 kJ/mol
reaction energy: 174 ± 3 kJ/mol

reactant: CC(C)C(=S)C1=CNC1
product: CC(C)/C(S)=C1/C=NC1
barrier: 293 ± 3 kJ/mol
reaction energy: 13 ± 3 kJ/mol

reactant: CC(C)C(=S)C1=CNC1
product: CC1CC2(CNC2)C1=S
barrier: 294 ± 9 kJ/mol
reaction energy: 33 ± 3 kJ/mol

reactant: CS[C@H]1S[C@@]1(C)O
product: CSC(S)C(C)=O
barrier: 113 ± 2 kJ/mol
reaction energy: -23 ± 2 kJ/mol